Calculated reactions, lowest barriers found (electronic energies, gas phase; relative to separate molecules; closed-shell steps only)

{"reactant": "C[C@@H]1N=CCC[C@@H]1P", "reactions_ev": [{"product": "C[C@@H]1N[C@H]2CC[C@@H]1P2", "reaction_energy": -0.27, "barrier": 2.18, "error": 0.09}, {"product": "CC/N=C\\CCC=P", "reaction_energy": 0.98, "barrier": 3.61, "error": 0.02}, {"product": "CC/C=N\\C(C)C=P", "reaction_energy": 0.88, "barrier": 4.37, "error": 0.09}]}


{"reactant": "CCN1PC1Br.NNC(=O)S", "reactions_ev": [{"product": "CCN1[C@@H](Br)P1O[C@H](S)NN", "reaction_energy": -0.4, "barrier": 2.19, "error": 0.03, "type": "addition"}]}


{"reactant": "C[BH-]1[NH2+]CC1(CF)C(C)=O", "reactions_ev": [{"product": "C[BH-]1CC(F)(C(C)=O)C[NH2+]1", "reaction_energy": -0.34, "barrier": 2.62, "error": 0.03}, {"product": "C=C(O)C1(CF)C[NH2+][BH-]1C", "reaction_energy": 0.76, "barrier": 2.93, "error": 0.03, "type": "[1,3] hydrogen shift"}]}